Isomers, calculated energies in kJ/mol (gas phase, no zero-point energy; best shapes found; ±3 kJ/mol)

| isomer | energy |
|---|---|
| C=C(C)[SiH](O)CC | 0 |
| C[C@@H]1CO[C@@H](C)[SiH2]1 | 168 |
| C=C(C)[SiH2]C(C)O | 195 |

| isomer | energy |
|---|---|
| C/C=N/[C@@H](C)[C@@](F)(C=N)C=O | 0 |
| C/C=N/[C@@H](C)[C@@]1(F)C=NOC1 | 83 |
| C/C=N\C(C)N1C=C(F)CO1 | 198 |